Calculated reactions (electronic energies, gas phase; relative to separate molecules; closed-shell steps only; from a machine-learned potential)

{
  "reactant": "CO[C@H]1O[C@H](C)CC1=O",
  "reactions_kcal_mol": [
    {
      "product": "C=O.CC1CC(O)=CO1",
      "barrier": 60,
      "error": 1,
      "type": "loss of formaldehyde"
    },
    {
      "product": "C=CCC(=O)C(O)OC",
      "barrier": 68,
      "error": 1
    },
    {
      "product": "CO[C@H]1[OH+][C@H](C)C=C1[O-]",
      "barrier": 72,
      "error": 1,
      "type": "hydrogen shift"
    },
    {
      "product": "C=COC(OC)C(=C)O",
      "barrier": 75,
      "error": 1
    },
    {
      "product": "CO[C@H]1O[C@H](C)C=C1O",
      "barrier": 77,
      "error": 1,
      "type": "[1,3] hydrogen shift"
    },
    {
      "product": "COC1=C(O)CC(C)O1",
      "barrier": 88,
      "error": 1,
      "type": "[1,3] hydrogen shift"
    }
  ]
}

---

{
  "reactant": "C1CC2(C1)NO2.CC(O)([SiH3])Cl",
  "reactions_kcal_mol": [
    {
      "product": "CC(=O)Cl.OC1(N[SiH3])CCC1",
      "barrier": 32,
      "error": 2
    }
  ]
}

---

{
  "reactant": "C=C(ON)N1CC1",
  "reactions_kcal_mol": [
    {
      "product": "NOC1=NCCC1",
      "barrier": 53,
      "error": 2,
      "type": "[1,3] shift of a group"
    },
    {
      "product": "C=C=NCCON",
      "barrier": 59,
      "error": 1
    },
    {
      "product": "C=C=NCC[NH2+][O-]",
      "barrier": 60,
      "error": 1
    }
  ]
}